[1,4] hydrogen shift, calculated (gas phase, electronic energies; closed-shell steps only; from a machine-learned potential)

barrier, reaction energy in kcal/mol
O=CCN[O-]>>O=[C-]CNO  19.6 ± 0.3  13.2 ± 0.3
C=CC1=C2C(=C)NCC2(Cl)C1>>C=CC1=C2[C-](C)[NH+]=CC2(Cl)C1  84.4 ± 0.8  24.2 ± 0.8
[O-]NCO>>[O-]CNO  0.6 ± 0.3  -5.0 ± 0.3
C=C=C(C)S/N=C(/C)O>>C=C=C(C)[SH+]/N=C(/C)[O-]  22.1 ± 0.6  20.3 ± 0.6
[O-]NCC1CC1>>ONC[C-]1CC1  21.2 ± 0.4  19.0 ± 0.4
CCN[O-]>>[CH2-]CNO  18.0 ± 0.3  17.0 ± 0.3